Calculated reactions (electronic energies, gas phase; products apart; machine-learned potential)

CC(C)[C:1]1(C)P[O:2]1>>CC(C)/[C:1](C)=[PH+]\[O-:2]
broken C1-O2
activation energy 159 ± 9 kJ/mol, energy change -19 ± 2 kJ/mol

C[CH:1](C)[C:2]1(C)P[O:3]1>>C[C:1](C)=[C:2](C)P[OH:3]
broken C1-H4, C2-O3; formed O3-H4
activation energy 227 ± 2 kJ/mol, energy change -46 ± 2 kJ/mol

CC(C)[C:1]1([CH3:2])P[O:3]1>>CC(C)[C:1](P[OH:3])=[CH2:2]
broken C1-O3, C2-H4; formed O3-H4
activation energy 245 ± 2 kJ/mol, energy change -35 ± 2 kJ/mol

CC(C)[C:1]1([CH3:2])[O:3][PH:4]1>>CC(C)[C:1](=[O:3])[PH:4][CH3:2]
broken C1-C2, O3-P4; formed C2-P4
activation energy 273 ± 9 kJ/mol, energy change -36 ± 2 kJ/mol

CC1([CH:1](C)C)O[PH:2]1>>CC12O[P:2]1[C:1]2(C)C.[H:3][H:4]
broken C1-H3, P2-H4; formed C1-P2, H3-H4
activation energy 335 ± 9 kJ/mol, energy change 171 ± 2 kJ/mol

C[CH:1](C)[C:2]1(C)O[PH:3]1>>C[C:2]1=[P:3]O1.C[CH2:1]C
broken C1-C2, P3-H4; formed C1-H4
activation energy 375 ± 2 kJ/mol, energy change 175 ± 2 kJ/mol